Calculated relative energies of isomers, kJ/mol (gas phase, electronic energies; best shapes found)

isomer,energy
CC(C)=C(Cl)C(=O)C=S,0
CC(C)=C(Cl)C(O)=C=S,53 ± 3
CC1(C)OC(C=S)=C1Cl,61 ± 3
CC1=[O+]/C(=C\[S-])C1(C)Cl,212 ± 9